Reactions found by calculation (gas phase, no zero-point energy; products apart; closed-shell steps only)

CC(=O)C([CH:1]=[N+](C)C)[BH3-:2] → CC(=O)C([CH2:1]N(C)C)[BH2:2] ([1,3] hydrogen shift): broken B2-H3; formed C1-H3; ΔE = -3.2 ± 0.6 kcal/mol, activation energy 4.6 ± 0.6 kcal/mol

CC(=O)[CH:1]([CH:2]=[N+](C)C)[BH3-:3] → CC(=O)[CH2:1][CH:2](N(C)C)[BH2:3] (rearrangement): broken C1-B3, B3-H4; formed C1-H4, C2-B3; ΔE = 0.3 ± 0.6 kcal/mol, activation energy 20.4 ± 0.6 kcal/mol

C[N+](C)=C[CH:1]([C:2](C)=O)[BH3-:3] → CN(C)/C=[CH:1]/[BH2:3].C[CH:2]=O (loss of acetaldehyde): broken C1-C2, B3-H4; formed C2-H4; ΔE = 7.9 ± 0.6 kcal/mol, activation energy 30.9 ± 0.7 kcal/mol

C[C@H:1]1[C@@H](O)CC[CH2:3][S:2]1 → C[CH2:1]C(O)CC[CH:3]=[S:2] (rearrangement): broken C1-S2, C3-H4; formed C1-H4; ΔE = 16.7 ± 0.6 kcal/mol, activation energy 74.8 ± 2.1 kcal/mol

C[C@@H]1SCC[CH2:1][C@@H:2]1[OH:3] → CC(SCC[CH3:1])[CH:2]=[O:3] (rearrangement): broken C1-C2, O3-H4; formed C1-H4; ΔE = 10.7 ± 0.6 kcal/mol, activation energy 89.4 ± 0.6 kcal/mol

C[C@@H:1]1SCCC[C@@H:2]1[OH:3] → C[CH2:1]SCCC[CH:2]=[O:3] (rearrangement): broken C1-C2, O3-H4; formed C1-H4; ΔE = 11.4 ± 0.6 kcal/mol, activation energy 92.1 ± 0.6 kcal/mol

CC[C:1](C(=N)C=N)([OH:2])[NH:3]C#[N:4] → C(=[NH:3])=[NH:4].CC[C:1](C(=N)C=N)=[O:2] (fragmentation): broken C1-N3, O2-H5; formed N4-H5; ΔE = 13.6 ± 0.8 kcal/mol, activation energy 37.9 ± 0.8 kcal/mol

CC[C:1](O)([NH:2]C#N)[C:3](=N)C=[NH:4] → CC/[C:1](O)=[N:2]/C#N.N=[C:3]=C[NH2:4] (fragmentation): broken C1-C3, N2-H5; formed N4-H5; ΔE = 26.1 ± 0.8 kcal/mol, activation energy 43.5 ± 0.8 kcal/mol

CC[C:1](C(=N)C=N)([OH:2])[NH:3]C#N → CC[C:1](C(=N)C=N)=[O:2].N#C[NH2:3] (fragmentation): broken C1-N3, O2-H4; formed N3-H4; ΔE = 10.2 ± 0.8 kcal/mol, activation energy 47.8 ± 0.8 kcal/mol

C[CH2:1][C:2](O)(C(=N)C=N)[NH:3]C#[N:4] → C(=[NH:3])=[NH:4].C/[CH:1]=[C:2](\O)C(=N)C=N (fragmentation): broken C1-H5, C2-N3; formed N4-H5; ΔE = 22.4 ± 0.8 kcal/mol, activation energy 56.0 ± 0.8 kcal/mol

CC[C:1](C(=N)C=N)([OH:2])[NH:3]C#N → CC/[C:1](C(=N)C=N)=[N:3]/C#N.[OH2:2] (loss of water): broken C1-O2, N3-H4; formed O2-H4; ΔE = 16.2 ± 0.8 kcal/mol, activation energy 59.0 ± 0.8 kcal/mol

CC[C:1](C(=N)C=N)([OH:2])[NH:3]C#N → CC/[C:1](C(=N)C=N)=[N:3]\C#N.[OH2:2] (loss of water): broken C1-O2, N3-H4; formed O2-H4; ΔE = 13.3 ± 0.8 kcal/mol, activation energy 60.1 ± 0.8 kcal/mol